Easiest reactions found, calculated (gas phase, electronic energies; products apart; from a machine-learned potential)

C=C(Cl)SCNCC

| product | barrier (kcal/mol) | reaction energy (kcal/mol) | kind |
|---|---|---|---|
| C=NCC.CC(=S)Cl | 34 ± 1 | 14 ± 1 |  |
| CCNCCC(=S)Cl | 40 ± 1 | -4 ± 1 | [1,3] shift of a group |
| C=C.C=C(Cl)SCN | 76 ± 1 | 21 ± 1 | loss of ethylene |
| C.C=NCSC(=C)Cl | 91 ± 2 | 20 ± 1 | loss of methane |